Calculated reactions, lowest barriers found (gas phase, electronic energies; products apart)

C#CO[C@]1(O)C(=O)[C@@H]1[C@H](C)N
  C#COC(=O)/C(O)=C\C(C)N   Ea = 83 ± 3 kJ/mol, reaction energy -170 ± 3 kJ/mol
  C=C=O.CC(N)C1C(=O)C1=O   Ea = 112 ± 3 kJ/mol, reaction energy -55 ± 3 kJ/mol
  C#COC1(O)C=C1O.CC=N   Ea = 144 ± 3 kJ/mol, reaction energy +121 ± 3 kJ/mol
  C[C@H](N)[C@@H]1C(O)=C1OC=C=O   Ea = 166 ± 4 kJ/mol, reaction energy +13 ± 3 kJ/mol


C=C[C@]1(Cl)CCO[C@@H]1C
  C=COCC/C(Cl)=C/C   Ea = 229 ± 3 kJ/mol, reaction energy +56 ± 3 kJ/mol
  C=CC1=CCOC1C.Cl   Ea = 235 ± 3 kJ/mol, reaction energy +58 ± 3 kJ/mol
  C=CC(Cl)(C=C)CCO   Ea = 300 ± 3 kJ/mol, reaction energy +61 ± 3 kJ/mol
  C=CC(Cl)(C=C)C(C)O   Ea = 362 ± 3 kJ/mol, reaction energy +39 ± 3 kJ/mol
  C=CC(Cl)(CC)CC=O   Ea = 378 ± 9 kJ/mol, reaction energy 0 ± 3 kJ/mol
  C[C@@H]1C[C@H]2OCC[C@]21Cl   Ea = 419 ± 3 kJ/mol, reaction energy +1 ± 3 kJ/mol